[1,3] hydrogen shift, calculated (gas phase, no zero-point energy; closed-shell steps only; from a machine-learned potential, ±0.6 kcal/mol)

barrier, reaction energy in kcal/mol
O=C=C1PCCC=C1C=S>>O=CC1=PCCC=C1C=S  54.9  6.4
CC1NC(=O)C(ON)=C(Cl)O1>>CC1N=C(O)C(ON)=C(Cl)O1  47.7  9.9
NCC(=O)CNN>>N/C=C(/O)CNN  71.8  11.5
CC(C)/C(F)=C(/N)CF>>CC(C)/C(F)=C(/[NH3+])[CH-]F  78.1  66.8
CN(CF)C1CSCO1>>C[NH+](CF)C1[CH-]SCO1  65.7  54.9
N/C=C1\SC=C1Cl>>N=CC1SC=C1Cl  63.4  0.8
C=C(O)C(N)NN>>C=C(O)[C-](N)N[NH3+]  71.9  64.8
CC1C=C(S)OC1>>CC1COC(=S)C1  49.3  -14.2
C[C@@H](CN)[C@H](S)C(=O)Cl>>CC(CN)/C(S)=C(\O)Cl  78.1  13.1
C[C@@H]1CN=C[C@H]1N>>C[C@@H]1CN=[C-][C@H]1[NH3+]  74.5  72.9